Calculated reactions (electronic energies, gas phase; products apart; closed-shell steps only)

N#C[CH2:4][CH2:2][PH:1]c1occ[cH:3]1 → C1=C[CH2:3]C(=[PH:1])O1.N#C[CH:4]=[CH2:2] (fragmentation): broken P1-C2, C4-H5; formed C3-H5; Ea = 244 ± 3 kJ/mol, ΔE = +178 ± 3 kJ/mol

C(CC[PH:1]c1ccco1)#[N:2] → [C]1CC[P:1](c2ccco2)[NH:2]1 (rearrangement): broken P1-H3; formed P1-N2, N2-H3; Ea = 274 ± 3 kJ/mol, ΔE = +109 ± 3 kJ/mol

N#CCC[PH:1]c1occ[cH:2]1 → N#CCC/[P:1]=C1\OC=C[CH2:2]1 ([1,3] hydrogen shift): broken P1-H3; formed C2-H3; Ea = 303 ± 3 kJ/mol, ΔE = +62 ± 3 kJ/mol

N#C[CH2:3]CP[c:1]1cc[cH:2]o1 → N#C[C@@H:3]1CP[C@:1]12C=C[CH2:2]O2 (rearrangement): broken C3-H4; formed C1-C3, C2-H4; Ea = 303 ± 3 kJ/mol, ΔE = +73 ± 3 kJ/mol

* * *

CC(=O)N[PH:1]C[c:2]1scc[cH:3]1 → CC(=O)N[P:1]1C[C:2]12SC=C[CH2:3]2 (rearrangement): broken P1-H4; formed P1-C2, C3-H4; Ea = 248 ± 3 kJ/mol, ΔE = +85 ± 3 kJ/mol

CC(=O)N[PH:1]C[c:2]1cccs1 → CC(=O)N[P-:1]C[CH:2]1C=CC=[S+]1 ([1,3] hydrogen shift): broken P1-H3; formed C2-H3; Ea = 267 ± 9 kJ/mol, ΔE = +210 ± 9 kJ/mol

c1csc(CPNC([CH3:1])=[O:2])c1 → c1csc(CPNC(=[CH2:1])[OH:2])c1 ([1,3] hydrogen shift): broken C1-H3; formed O2-H3; Ea = 296 ± 3 kJ/mol, ΔE = +112 ± 3 kJ/mol

O=[C:2]([NH:1]PCc1cccs1)[CH3:3] → O=[C:2]=[CH2:3].c1csc(CP[NH2:1])c1 (loss of ketene): broken N1-C2, C3-H4; formed N1-H4; Ea = 328 ± 3 kJ/mol, ΔE = +166 ± 3 kJ/mol

O=[C:2]([NH:1]PCc1cccs1)[CH3:3] → O=[C:2]=[N:1]PCc1cccs1.[CH4:3] (loss of methane): broken N1-H4, C2-C3; formed C3-H4; Ea = 362 ± 3 kJ/mol, ΔE = +53 ± 3 kJ/mol

* * *

[PH:1]([CH3:2])[NH2:3] → [NH3:3].[PH:1]=[CH2:2] (loss of ammonia): broken P1-N3, C2-H4; formed N3-H4; Ea = 251 ± 1 kJ/mol, ΔE = +126 ± 1 kJ/mol

N[PH:1][CH3:2] → N[P:1]=[CH2:2].[H:3][H:4] (loss of hydrogen): broken P1-H3, C2-H4; formed H3-H4; Ea = 343 ± 1 kJ/mol, ΔE = +135 ± 1 kJ/mol

C[PH:1][NH2:2] → C[P:1]=[NH:2].[H:3][H:4] (loss of hydrogen): broken P1-H3, N2-H4; formed H3-H4; Ea = 356 ± 1 kJ/mol, ΔE = +156 ± 1 kJ/mol

P([CH3:1])[NH2:2] → [H:3][H:4].[PH](=[CH2:1])=[NH:2] (loss of hydrogen): broken C1-H3, N2-H4; formed H3-H4; Ea = 379 ± 1 kJ/mol, ΔE = +249 ± 1 kJ/mol

* * *

CC([PH:1]CC1CCC1)=[CH2:2] → CC(=[P:1]CC1CCC1)[CH3:2] ([1,3] hydrogen shift): broken P1-H3; formed C2-H3; Ea = 297 ± 3 kJ/mol, ΔE = -7 ± 3 kJ/mol

C=[C:2]([PH:1]CC1CCC1)[CH3:3] → C=[C:2]=[P:1]CC1CCC1.[CH4:3] (loss of methane): broken P1-H4, C2-C3; formed C3-H4; Ea = 414 ± 9 kJ/mol, ΔE = +116 ± 3 kJ/mol

C[C:1](PCC1C[CH2:3]C1)=[CH2:2] → C[C@@H:1]1PC[C@H]2C[C@H:3](C2)[CH2:2]1 (rearrangement): broken C3-H4; formed C1-H4, C2-C3; Ea = 415 ± 3 kJ/mol, ΔE = -67 ± 3 kJ/mol

* * *

CC([CH2:2][PH:1]c1ccc(C#N)c[cH:3]1)=[O:4] → CC(=[CH2:2])[O:4][CH:3]1C=C(C#N)C=CC1=[PH:1] ([3,3] sigmatropic shift): broken P1-C2; formed C3-O4; Ea = 259 ± 4 kJ/mol, ΔE = +221 ± 4 kJ/mol

* * *

C[PH:1][CH2:2][F:3] → C[P:1]=[CH2:2].[FH:3] (loss of hydrogen fluoride): broken P1-H4, C2-F3; formed F3-H4; Ea = 238 ± 1 kJ/mol, ΔE = +42 ± 1 kJ/mol

C[PH:1][CH2:2][F:3] → C[PH:1](=[CH2:2])[F:3] ([1,2] shift of a group): broken C2-F3; formed P1-F3; Ea = 258 ± 1 kJ/mol, ΔE = -34 ± 1 kJ/mol

[PH:1]([CH3:2])[CH2:3][F:4] → [CH3:2][F:4].[PH:1]=[CH2:3] (loss of fluoromethane): broken P1-C2, C3-F4; formed C2-F4; Ea = 320 ± 2 kJ/mol, ΔE = +118 ± 1 kJ/mol

P([CH3:1])[CH2:2][F:3] → P1[CH2:1][CH2:2]1.[FH:3] (loss of hydrogen fluoride): broken C1-H4, C2-F3; formed C1-C2, F3-H4; Ea = 361 ± 1 kJ/mol, ΔE = +43 ± 1 kJ/mol